Isomers, calculated energies in kcal/mol (gas phase, electronic energies; best shapes found; machine-learned potential)

C[Si]1(O)C(=O)NSOC1=O  0.0
C[Si]1(O)C(=O)OSN=C1O  11.2 ± 2.1
C[Si](O)(C(=O)O)C(=O)N=S  24.4 ± 2.1
C[Si](O)(C(=O)[O-])C(O)=[N+]=S  40.8 ± 2.1

C/C=C(/C=N)PN  0.0
CC1NC/C1=P/N  12.4 ± 0.5
CC1NC=C1PN  14.2 ± 0.5
C[C@@H]1N[C@H]2[C@@H]1P2N  15.3 ± 0.5

C=NO[SiH](Cl)CCF  0.0
O/N=C\[SiH](Cl)CCF  20.9 ± 0.6
O=NC[SiH](Cl)CCF  34.8 ± 0.6

CC(O)(CS)C(=O)O  0.0
CC(O)(O)C(=O)CS  13.7 ± 0.6
OC1(O)CC1(O)CS  38.1 ± 0.6

C=C(CC)C(=N)C=C=O  0.0
C=C(CC)C(N)=C=C=O  5.3 ± 0.6
CCC1=C(N)C(=C=O)C1  14.5 ± 0.7
CCC1(C)C(=N)C1=C=O  25.0 ± 0.6

C=NNC(=O)/C=C\C  0.0
C/C=C\C(=O)/N=N/C  13.2 ± 0.6
C=NN1C(=O)C1CC  32.5 ± 0.6

C=NN/C(S)=C(\C=O)OC  0.0
C/N=N/C(S)=C(\C=O)OC  3.4 ± 0.7
C/N=N/C(=S)/C(=C/O)OC  9.2 ± 0.7
COC1=C(S)N=[N+](C)C1[O-]  23.3 ± 0.7
C/N=N/C([SH+]C)=C(/[O-])C=O  26.8 ± 0.7

CC1OCCC=C1CS  0.0
C/C=C(\CS)CCC=O  3.0 ± 0.6
C=C/C=C(/CS)C(C)O  10.5 ± 0.7
C=C/C(=C\CCO)CS  14.1 ± 0.7

C/P=C/C(N)=S  0.0
C[PH]1=CC(=N)S1  19.8 ± 0.4
CP=C=C(N)S  26.0 ± 0.4
CPC1NC1=S  33.7 ± 0.4
CPC1=C(N)S1  37.6 ± 0.4
CPC([S-])=C=[NH2+]  39.6 ± 0.5

OCN1CCC=CN=C1F  0.0
OCC1C=NC(F)=NCC1  1.4 ± 0.7
FC1=NCC2CCN1CO2  2.0 ± 0.7
O/C=N\CC/C=C\N=C\F  9.4 ± 0.7
OCN1CC=CC=NC1F  11.7 ± 0.7
OC/N=C/C/C=C\N=C\F  19.8 ± 0.7
OCN1CC=C[C@@H]2N[C@@]21F  23.6 ± 0.7